Calculated barriers for different R in [R]C(CC=C)C(=O)O (loss of carbon dioxide) (gas phase, electronic energies; closed-shell steps only; lowest routes found)

R = difluoromethyl: C=CCC(C(=O)O)C(F)F → C=CCCC(F)F.O=C=O

barrier, kcal/mol
C=CCC(C(=O)O)C(F)(F)F → C=CCCC(F)(F)F.O=C=O: 75.3 ± 0.8
C=CCCC(=O)O → C=CCC.O=C=O: 76.5 ± 0.3
C=CCC(CN)C(=O)O → C=CCCCN.O=C=O: 77.2 ± 0.6
C=CCC(C(=O)O)C(F)F → C=CCCC(F)F.O=C=O: 77.7 ± 0.7
C=CCC(CCl)C(=O)O → C=CCCCCl.O=C=O: 80.8 ± 0.6